Computed reactions, easiest found (gas phase, no zero-point energy; products apart; closed-shell steps only; machine-learned potential, ±0.8 kcal/mol)

# COC(=O)c1c[nH]c2ccccc12

| product | barrier (kcal/mol) | reaction energy (kcal/mol) | kind |
|---|---|---|---|
| COC(=O)C1=c2ccccc2=NC1 | 55.5 | 29.6 | hydrogen shift |

---

# OCc1c[nH]c2ccccc12

| product | barrier (kcal/mol) | reaction energy (kcal/mol) | kind |
|---|---|---|---|
| OCC1=c2ccccc2=NC1 | 54.7 | 28.2 | hydrogen shift |
| C=O.c1ccc2[nH]ccc2c1 | 81.0 | 20.3 | loss of formaldehyde |